Easiest reactions found, calculated (gas phase, electronic energies; products apart; ±0.04 eV)

# NC(O)(CCO)c1ccc(Cl)cc1
- N.O=C(CCO)c1ccc(Cl)cc1: ΔE = +0.17 eV   Ea = 1.60 eV  (loss of ammonia)
- N=C(CCO)c1ccc(Cl)cc1.O: ΔE = +0.38 eV   Ea = 2.33 eV  (loss of water)
- CCO.NC(=O)c1ccc(Cl)cc1: ΔE = -0.09 eV   Ea = 3.35 eV  (loss of ethanol)
- C=O.CC(N)(O)c1ccc(Cl)cc1: ΔE = +0.84 eV   Ea = 4.21 eV  (loss of formaldehyde)